Computed reactant, transition state and product (gas phase, no zero-point energy; from a machine-learned potential, ±0.6 kcal/mol)

CC(O)(O)C(S)ON → CC(O)(O)C=S.NO

Start (Å)
C 0.44 1.89 -0.79
C 0.58 0.41 -0.54
O 1.78 0.11 0.15
O 0.56 -0.22 -1.79
C -0.57 -0.15 0.32
S -0.61 0.50 2.01
O -0.44 -1.55 0.29
N -1.69 -2.12 0.71
H 1.24 2.20 -1.46
H -0.51 2.10 -1.28
H 0.50 2.44 0.14
H 2.50 0.37 -0.43
H 0.46 -1.17 -1.62
H -1.51 0.14 -0.13
H 0.69 0.29 2.25
H -1.58 -2.26 1.71
H -1.65 -3.05 0.29

Saddle point (Å), 43.9 kcal/mol above the start
C 0.40 1.98 -0.85
C 0.55 0.49 -0.60
O 1.79 0.15 -0.06
O 0.36 -0.15 -1.84
C -0.52 0.02 0.38
S -0.47 0.56 2.08
O -0.19 -1.48 0.64
N -1.45 -2.18 0.82
H 1.14 2.28 -1.59
H -0.59 2.20 -1.24
H 0.56 2.51 0.08
H 2.47 0.52 -0.63
H 0.50 -1.09 -1.70
H -1.49 0.01 -0.11
H 0.10 -1.08 1.67
H -1.85 -1.71 1.64
H -1.14 -3.10 1.12

Product (Å), +15.3 kcal/mol from the start
C 0.52 2.17 -0.99
C 0.25 0.78 -0.45
O 1.35 0.29 0.28
O -0.05 -0.05 -1.54
C -0.96 0.82 0.47
S -1.00 0.50 2.05
O 0.12 -2.26 0.16
N -0.84 -2.94 0.97
H 1.35 2.11 -1.70
H -0.35 2.55 -1.52
H 0.78 2.84 -0.18
H 2.09 0.26 -0.33
H -0.18 -0.94 -1.19
H -1.86 1.11 -0.07
H 0.60 -1.63 0.72
H -1.36 -2.22 1.47
H -0.30 -3.44 1.67

Bond lengths, start to saddle to product (Å; atoms in order): C5-O7 1.41, 1.55, 3.28; S6-H15 1.34, 1.78, 2.98; O7-H15 2.92, 1.14, 0.97


C[C@H]1S[C@H]([SiH3])N=C1S → C[C@H]1S[C@H]([SiH3])NC1=S ([1,3] hydrogen shift)

Start (Å)
C -0.39 -0.61 -2.46
C -0.18 -0.68 -0.96
S 1.55 -0.37 -0.50
C 1.04 0.77 0.87
Si 1.28 -0.11 2.52
N -0.36 1.10 0.69
C -0.93 0.38 -0.18
S -2.65 0.52 -0.53
H -0.14 0.38 -2.84
H -1.43 -0.83 -2.72
H 0.24 -1.34 -2.97
H -0.50 -1.66 -0.59
H 1.64 1.68 0.79
H 2.70 -0.47 2.66
H 0.88 0.77 3.64
H 0.44 -1.32 2.50
H -2.87 1.42 0.44

Saddle point (Å), 31.2 kcal/mol above the start
C -0.34 -0.68 -2.53
C -0.20 -0.74 -1.02
S 1.50 -0.31 -0.47
C 0.90 0.80 0.88
Si 1.13 -0.05 2.55
N -0.50 1.02 0.59
C -1.05 0.26 -0.31
S -2.72 0.63 -0.41
H -0.12 0.32 -2.90
H -1.36 -0.94 -2.81
H 0.34 -1.39 -3.00
H -0.46 -1.73 -0.65
H 1.45 1.74 0.81
H 2.56 -0.32 2.76
H 0.63 0.82 3.64
H 0.36 -1.30 2.50
H -1.78 1.48 0.72

Product (Å), -6.0 kcal/mol from the start
C -0.43 -0.83 -2.44
C -0.23 -0.62 -0.95
S 1.47 -0.08 -0.58
C 0.90 0.87 0.86
Si 1.07 -0.17 2.43
N -0.48 1.19 0.53
C -1.14 0.45 -0.36
S -2.73 0.61 -0.73
H -0.23 0.10 -2.98
H -1.45 -1.14 -2.63
H 0.25 -1.60 -2.81
H -0.45 -1.55 -0.42
H 1.50 1.79 0.90
H 2.49 -0.43 2.69
H 0.48 0.57 3.58
H 0.33 -1.42 2.21
H -1.00 1.88 1.06

Changing bonds at start, saddle and product (Å; atoms numbered as listed): S8-H17 1.34, 1.70, 2.80; N6-H17 2.55, 1.36, 1.01